Calculated reactions, lowest barriers found (electronic energies, gas phase; products apart; machine-learned potential)

product, reaction energy, barrier (kcal/mol)

C/N=C(/CBr)SPC
C=P.CNC(=S)CBr	26.1 ± 0.6	47.6 ± 0.6
C=NC(=S)CBr.CP	35.4 ± 0.6	57.1 ± 0.6
C/N=C\CBr.CP=S	21.3 ± 0.6	57.5 ± 0.6
C/N=C/CBr.CP=S	16.9 ± 0.6	58.9 ± 0.7
CN/C(=C/Br)SPC	8.6 ± 0.6	59.7 ± 0.6
CN=C=CBr.CPS	37.9 ± 0.6	61.7 ± 0.6
Br.C=NC(=C)SPC	24.1 ± 0.6	61.9 ± 0.6
CPN(C)C(=S)CBr	-2.5 ± 0.6	62.0 ± 0.6

C=NC1(C)P(NC)C1(C)C
CNP1CN=C(C)C1(C)C	-27.8 ± 0.7	33.3 ± 2.1
C=NC(=C)C(C)(C)PNC	1.7 ± 0.7	44.7 ± 0.7
C/N=P/C(C)(C)/C(C)=N/C	-1.7 ± 0.7	45.3 ± 0.8
CNP1C(C)=NCC1(C)C	-26.4 ± 0.7	47.0 ± 2.1
CN1CNC2(C)P1C2(C)C	-9.1 ± 0.7	50.3 ± 0.7
C=C(C)P(NC)/C(C)=N/C	-4.6 ± 0.7	51.1 ± 0.7
C=NC(C)(/P=N/C)C(C)C	4.5 ± 0.7	62.2 ± 2.1

CC(=C=C=O)[C@@]12C[C@]1(F)O2
C=C(C(=O)F)C(C)=C=C=O	-73.8 ± 0.7	11.0 ± 0.7
CC1=C(CC(=O)F)C1=C=O	-45.1 ± 0.7	11.3 ± 0.8